Computed reactions, easiest found (gas phase, electronic energies; products apart; closed-shell steps only)

product, reaction energy, barrier (kcal/mol)

From CCC(C)(S)CC=S
C/C=C(\C)S.C=CS	+23.7 ± 0.6	47.9 ± 0.6
C=C(S)CC.C=CS	+24.9 ± 0.6	50.2 ± 0.6
CCC1(C)CCSS1	-20.4 ± 0.6	55.5 ± 2.1
C[C@]1(S)CC[C@@H](S)C1	-14.4 ± 0.6	59.1 ± 0.6
CCC(C)(S)/C=C/S	+0.2 ± 0.6	59.6 ± 0.6  ([1,3] hydrogen shift)
C=C(CC)CC=S.S	+20.5 ± 0.6	64.0 ± 0.7  (loss of hydrogen sulfide)
CC.CC(=S)CC=S	+18.9 ± 0.6	75.6 ± 0.6  (loss of ethane)
CC=S.CCC(C)=S	+17.3 ± 0.6	76.3 ± 0.6
C.CCC(=S)CC=S	+17.5 ± 0.6	88.7 ± 2.1  (loss of methane)

* * *

From C1=CC2CSCNN2C=C1
C1=C[C-]2CSCN[N+]2=CC1	+27.4 ± 0.7	54.4 ± 0.7  (hydrogen shift)
C1=C[C@H]2NCSC[C@H]2N=C1	-18.6 ± 0.7	54.6 ± 2.1  ([1,5] shift of a group)
C1=CCN2NCSCC2=C1	+3.5 ± 0.7	55.8 ± 0.7  ([1,5] hydrogen shift)
C=NN1C=CC=CC1CS	+12.8 ± 0.7	58.2 ± 0.7
C1=C\C/C=N/NCS/C=C/1	+23.9 ± 0.7	70.9 ± 0.7

* * *

From C=C(O)C(F)OCC
C/C(O)=C/F.CC=O	+11.3 ± 0.6	56.9 ± 0.6  (loss of acetaldehyde)
C/C(O)=C\F.CC=O	+15.2 ± 0.6	61.0 ± 0.6  (loss of acetaldehyde)
CCOC(F)C(C)=O	-9.5 ± 0.6	62.6 ± 0.6  ([1,3] hydrogen shift)
C#CC(F)OCC.O	+35.0 ± 0.6	86.6 ± 0.6  (loss of water)
C=C=O.CCOCF	+18.0 ± 0.6	103.9 ± 0.6  (loss of ketene)

* * *

From C=COC(=C)SCC
C=C.C=COC(C)=S	+11.3 ± 0.6	42.8 ± 0.6  (loss of ethylene)
C#C.CCSC(C)=O	+9.4 ± 0.6	54.7 ± 0.6  (loss of acetylene)
C#CSCC.CC=O	+20.9 ± 0.6	58.9 ± 0.6  (loss of acetaldehyde)
C=CCC(=O)SCC	-27.6 ± 0.6	60.4 ± 0.6  ([1,3] shift of a group)
C#CSCC.C=CO	+30.1 ± 0.6	77.8 ± 0.6
C=C1O[C@H](C)[C@@H](C)S1	-25.4 ± 0.6	87.7 ± 0.6